Calculated reactions (electronic energies, gas phase; products apart; closed-shell steps only)

reactant: N#C[CH:1]1C(Cl)=C[CH2:2]1
product: N#C/[CH:1]=C(/Cl)C=[CH2:2]
bonds: broken C1-C2
reaction energy: -46 ± 2 kJ/mol
barrier: 152 ± 2 kJ/mol

---

reactant: CC/C(C)=C(\CCO)[CH:1]([CH3:2])[SH:3]
product: CC/C(C)=C(\CCO)[CH:1]=[CH2:2].[SH2:3]
bonds: broken C1-S3, C2-H4; formed S3-H4
reaction energy: 74 ± 3 kJ/mol
barrier: 267 ± 9 kJ/mol